Loss of ethanol: 7 computed examples (electronic energies, gas phase; products apart; closed-shell steps only; machine-learned potential, ±0.6 kcal/mol)

reaction energy in kcal/mol
C=CC(C)(N)OCC | C=CC(C)=N.CCO | 12.5
CCO/C(O)=C\OC | CCO.COC=C=O | 21.5
CCOC(C)C(=C=O)C=O | C=CC(=C=O)C=O.CCO | 19.2
C=CC(C)(N)OCC | C=C=C(C)N.CCO | 31.1
C=C(OCC)N(C)[SiH2]C | C#CN(C)[SiH2]C.CCO | 42.6
CCOC(S)C#CS | CCO.S=CC#CS | 10.4
C/C=C(\C)C(O)OCC | C/C=C(\C)C=O.CCO | 8.2